Easiest reactions found, calculated (gas phase, electronic energies; products apart; machine-learned potential)

C=NC(C)CC=N

| product | barrier (kJ/mol) | reaction energy (kJ/mol) |
|---|---|---|
| C=CNC/N=C/C | 158 ± 2 | 8 ± 2 |
| C=CNC/N=C\C | 167 ± 2 | 24 ± 2 |
| CC1C=CNCN1 | 205 ± 2 | -46 ± 2 |
| CC1=NCNCC1 | 235 ± 2 | -68 ± 2 |
| C=CN.C=CN=C | 240 ± 2 | 107 ± 2 |
| CC1CC=NCN1 | 248 ± 2 | -59 ± 2 |
| C=[NH+]C(C)/C=C/[NH-] | 248 ± 2 | 196 ± 9 |
| C=NC(C)/C=C/N | 283 ± 2 | 8 ± 2 |
| C#N.C=NC(C)C | 452 ± 9 | 33 ± 2 |